Lowest calculated barriers found (gas phase, electronic energies; reactants and products apart; closed-shell steps only)

CCC1[BH2-][NH+]1S.O/C=N\C(S)Cl
→ CCC1[BH2-][N+]1(S)C(O)NC(S)Cl: Ea = 1.61 ± 0.04 eV, ΔE = -0.56 ± 0.04 eV

---

CCC(Br)/C(Cl)=C(\C)CF
→ Br.C=C(CF)/C(Cl)=C/CC: Ea = 1.58 ± 0.03 eV, ΔE = +0.87 ± 0.03 eV
→ Br.CC/C=C(Cl)/C(C)=C/F: Ea = 1.96 ± 0.03 eV, ΔE = +0.69 ± 0.03 eV
→ Br.C/C=C\C(Cl)=C(/C)CF: Ea = 2.21 ± 0.03 eV, ΔE = +0.80 ± 0.03 eV
→ C=C.CC(CF)/C(Cl)=C/Br: Ea = 2.75 ± 0.03 eV, ΔE = +1.27 ± 0.03 eV
→ C/C(CF)=C(/Cl)CC(C)Br: Ea = 2.98 ± 0.03 eV, ΔE = -0.12 ± 0.03 eV

---

C=C(O)C(=C)Cl.CN(C)CCO
→ C/C(Cl)=C(\O)COCCN(C)C: Ea = 3.18 ± 0.04 eV, ΔE = -0.56 ± 0.04 eV

---

COCC1CCCN1
→ COCC1C[CH-]C[NH2+]1: Ea = 3.32 ± 0.02 eV, ΔE = +3.04 ± 0.02 eV
→ CN1CCCC1CO: Ea = 3.49 ± 0.02 eV, ΔE = -0.40 ± 0.02 eV
→ C.C1C[C@H]2N[C@@H]1CO2: Ea = 4.14 ± 0.02 eV, ΔE = -0.07 ± 0.02 eV
→ CCC/N=C/COC: Ea = 4.53 ± 0.02 eV, ΔE = +0.43 ± 0.02 eV
→ C=NC(CC)COC: Ea = 4.59 ± 0.02 eV, ΔE = +0.47 ± 0.02 eV

---

CC/C=C(\O)C(F)(OC)OC
→ C=O.CCC/C(O)=C(\F)OC: Ea = 2.60 ± 0.03 eV, ΔE = +1.03 ± 0.03 eV

---

BCCC/C=C(/C=C)C[SiH3]
→ BCCC/C=C1/CC[SiH2]C1: Ea = 2.77 ± 0.03 eV, ΔE = -0.85 ± 0.03 eV
→ BC[C@H]1C[C@H]1/C(=C\C)C[SiH3]: Ea = 3.07 ± 0.03 eV, ΔE = +0.25 ± 0.03 eV
→ BCC/C=C/C(=C\C)C[SiH3]: Ea = 3.08 ± 0.03 eV, ΔE = -0.03 ± 0.03 eV

---

C[C@]1(O)CC[C@@]1(C)NO
→ CCC(C)(NO)C(C)=O: Ea = 3.27 ± 0.03 eV, ΔE = -0.55 ± 0.03 eV
→ CCC(C)(O)/C(C)=N\O: Ea = 3.96 ± 0.03 eV, ΔE = -0.57 ± 0.03 eV

---

C=C1ONC1=O.SC=C=C1CO1
→ CC1(/C(C=S)=C2\CO2)ONC1=O: Ea = 0.93 ± 0.04 eV, ΔE = -2.15 ± 0.04 eV
→ C=C1ONC12[OH+]C=C([O-])/C2=C\S: Ea = 1.94 ± 0.04 eV, ΔE = -0.36 ± 0.04 eV

---

C[C@H]1CC=C(C=S)[C@H]1S
→ C[C@H]1C[C@H]2S[C@@H]1/C2=C\S: Ea = 1.97 ± 0.09 eV, ΔE = +0.72 ± 0.03 eV
→ C[C@H]1CC=C2[C@@H](S)S[C@H]21: Ea = 2.41 ± 0.03 eV, ΔE = +0.53 ± 0.03 eV
→ CCCC=C(C=S)C=S: Ea = 3.54 ± 0.03 eV, ΔE = +0.79 ± 0.03 eV

---

CNC(C)(O)OC(=O)CF
→ CNC(C)=O.O=C(O)CF: Ea = 0.14 ± 0.03 eV, ΔE = -0.18 ± 0.03 eV
→ CC(=O)OC(=O)CF.CN: Ea = 1.75 ± 0.03 eV, ΔE = +0.57 ± 0.03 eV

---

CN(S)C(O)C=C=O
→ CN(S)C(=O)/C=C/O: Ea = 1.14 ± 0.02 eV, ΔE = -0.86 ± 0.02 eV
→ CNS.O=C=CC=O: Ea = 1.82 ± 0.02 eV, ΔE = +0.34 ± 0.02 eV
→ CN1SC(=O)CC1O: Ea = 1.94 ± 0.03 eV, ΔE = -1.25 ± 0.02 eV
→ C[N+]#[SH]=C([O-])CC=O: Ea = 2.54 ± 0.03 eV, ΔE = +1.24 ± 0.02 eV
→ C=NS.O=C/C=C/O: Ea = 2.56 ± 0.02 eV, ΔE = +0.53 ± 0.02 eV

---

C[SiH]1C(Br)=NC(=S)SC1(C)C
→ [C-]#[N+]C(=S)SC(C)(C)[SiH](C)Br: Ea = 1.60 ± 0.03 eV, ΔE = -0.16 ± 0.03 eV
→ C=C(C)[SiH](C)/C(Br)=N\C(=S)S: Ea = 1.87 ± 0.03 eV, ΔE = +0.63 ± 0.03 eV
→ C/[SiH]=C(\Br)N=C=S.CC(C)=S: Ea = 2.26 ± 0.03 eV, ΔE = +2.15 ± 0.03 eV
→ C[Si]1=C(Br)N=C(S)SC1(C)C: Ea = 2.56 ± 0.09 eV, ΔE = +0.89 ± 0.04 eV